Calculated relative energies of isomers, kcal/mol (electronic energies, gas phase; best shapes found; ±0.6 kcal/mol)

C/P=C(/C)C(O)C=N < C=C1[C@H](O)[C@@H](N)P1C < C=C(PC)C(O)C=N
0, 3, 4